[R]c1cc([Si](C)(C)C)[nH]n1 ([1,5] hydrogen shift): calculated barriers for 6 substituents R (gas phase, electronic energies; lowest routes found; ±0.8 kcal/mol)

R = carboxymethyl: C[Si](C)(C)c1cc(CC(=O)O)n[nH]1 → C[Si](C)(C)C1C=C(CC(=O)O)N=N1

barrier relative to R = H, reaction energy (kcal/mol)
hydroxy: -2.7, 22.5
methoxy: -2.1, 23.9
carboxymethyl: -1.2, 22.5
4-fluorophenyl: -0.9, 23.2
H: 0.0, 23.8
chloromethyl: 0.5, 23.4
(R = H: 53.7 kcal/mol)